[R]CN=C=O with phosphine (addition): computed barriers against R (electronic energies, gas phase; relative to separate molecules; closed-shell steps only; lowest routes found; machine-learned potential, ±0.03 eV)

R = oxiranyl: O=C=NCC1CO1.P → O=C(P)NCC1CO1

| R | barrier (eV) | reaction energy (eV) |
|---|---|---|
| acetamido | 2.58 | -0.83 |
| dimethylphosphino | 2.45 | -0.71 |
| trimethylsilyl | 1.88 | -0.67 |
| carboxymethyl | 2.51 | -0.77 |
| fluoro | 1.84 | -0.69 |
| methylsulfonyl | 1.83 | -0.81 |
| cyano | 2.23 | -0.76 |
| tert-butyl | 2.43 | -0.68 |
| cyclobutyl | 2.40 | -0.70 |
| oxiranyl | 2.35 | -0.70 |
| hydroxy | 2.51 | -0.80 |
| nitro | 1.75 | -0.78 |